Calculated reaction energies (gas phase, no zero-point energy; reactants and products apart; closed-shell steps only)

reactant: C[SiH2]C(=O)C(=O)CCN(O)S
product: C[SiH2]C(=O)C1(O)CCN(O)S1
reaction energy: -15 ± 1 kcal/mol

reactant: C[SiH2]C(=O)C(=O)CCN(O)S
product: C[SiH2]C(=O)C1(O)CCN(S)O1
reaction energy: -7 ± 1 kcal/mol

reactant: C[SiH2]C(=O)C(=O)CCN(O)S
product: C[SiH2]C(=O)C(=O)CCN=S.O
reaction energy: -8 ± 2 kcal/mol

reactant: C[SiH2]C(=O)C(=O)CCN(O)S
product: C[SiH2]C(=O)C(=O)C/C=N\S.O
reaction energy: -25 ± 1 kcal/mol

reactant: O=CC[C@H]1C[C@@H]1SS
product: O=CCCCC=S=S
reaction energy: -1 ± 1 kcal/mol

reactant: O=CC[C@H]1C[C@@H]1SS
product: C=CCC(C=O)SS
reaction energy: -5 ± 1 kcal/mol

reactant: O=CC[C@H]1C[C@@H]1SS
product: O=CCC(C=S)CS
reaction energy: -2 ± 1 kcal/mol

reactant: O=CC[C@H]1C[C@@H]1SS
product: C[C@H]1C[C@@H]1SSC=O
reaction energy: -6 ± 1 kcal/mol

reactant: CN(C)C(=N)C(C)(F)Br
product: Br.C=C(F)C(=N)N(C)C
reaction energy: 19 ± 1 kcal/mol

reactant: CN(C)C(=N)C(C)(F)Br
product: C=C(Br)C(=N)N(C)C.F
reaction energy: 13 ± 1 kcal/mol

reactant: CN(C)C(=N)C(C)(F)Br
product: CN(C)C(=N)C(F)CBr
reaction energy: 0 ± 1 kcal/mol

reactant: CN(C)C(=N)C(C)(F)Br
product: C=NC.CC(F)(Br)C=N
reaction energy: 27 ± 1 kcal/mol

reactant: C/N=C(\C)C#N.CB1CC=CC1
product: C=[N+]1[B-]2(C)CCC(C2)C1(C)C#N
reaction energy: -36 ± 1 kcal/mol

reactant: C/C(=C/NO)C(=N)CO
product: CC(/C=N/O)=C(/N)CO
reaction energy: -10 ± 1 kcal/mol

reactant: C/C(=C/NO)C(=N)CO
product: C/C(=C(/N)CO)C1NO1
reaction energy: 13 ± 1 kcal/mol

reactant: CC(=O)C[C+](C)CC(=O)O
product: CC(=O)CC1(C)CC(=[OH+])O1
reaction energy: -8 ± 1 kcal/mol

reactant: C[SiH2]PCC#N
product: C[SiH2]/N=C1/CP1
reaction energy: 20 ± 1 kcal/mol

reactant: C[SiH2]PCC#N
product: C=C=N.C[SiH]=P
reaction energy: 50 ± 1 kcal/mol

reactant: C[SiH2]PCC#N
product: C[SiH]1N=CCP1
reaction energy: -18 ± 1 kcal/mol

reactant: C[SiH2]PCC#N
product: C[SiH2]P1CC1=N
reaction energy: 24 ± 1 kcal/mol

reactant: C[SiH2]PCC#N
product: CC1=N[SiH2]PC1
reaction energy: -12 ± 1 kcal/mol

reactant: C[SiH2]PCC#N
product: C#N.C=P[SiH2]C
reaction energy: 31 ± 1 kcal/mol

reactant: CCOC(=N)N.N=CC(Cl)CS
product: CCOC(N)(N)/N=C\C(Cl)CS
reaction energy: -1 ± 1 kcal/mol

reactant: CCOC(=N)N.N=CC(Cl)CS
product: CCO/C(N)=N\C=N.SCCCl
reaction energy: 5 ± 1 kcal/mol

reactant: CC1N2CCN12.N#CC1NS1
product: C#N.C1=NS1.CC1N2CCN12
reaction energy: 29 ± 1 kcal/mol

reactant: OCC1N=NCCC1=S
product: C=O.SC1=CN=NCC1
reaction energy: 21 ± 1 kcal/mol

reactant: OCC1N=NCCC1=S
product: OCC1=C(S)CCN=N1
reaction energy: -2 ± 1 kcal/mol

reactant: OCPCC1CNO1
product: C=O.PCC1CNO1
reaction energy: 19 ± 1 kcal/mol

reactant: OCPCC1CNO1
product: C=PCC1CNO1.O
reaction energy: 9 ± 1 kcal/mol

reactant: OCPCC1CNO1
product: OCP/C=C/CNO
reaction energy: -9 ± 1 kcal/mol

reactant: CN1NC(F)C=CO1
product: C/N=N/C(F)/C=C\O
reaction energy: -22 ± 1 kcal/mol

reactant: CN1NC(F)C=CO1
product: C/N=N/C(F)CC=O
reaction energy: -27 ± 1 kcal/mol

reactant: CN1NC(F)C=CO1
product: CN1N=CC=CO1.F
reaction energy: 8 ± 1 kcal/mol